Loss of methanethiol: 7 computed examples (gas phase, no zero-point energy; products apart; closed-shell steps only; from a machine-learned potential)

(barrier, reaction energy; kJ/mol)
CSC1CN(C)C(S)=N1>>CS.Cn1ccnc1S  197 ± 3  17 ± 3
CC[C@](C)(CF)[C@@H](O)SC>>CCC(C)(C=O)CF.CS  208 ± 3  51 ± 3
CCN(C)C(N)CS>>CCN(C)C=N.CS  270 ± 2  32 ± 2
CSC1(C2=NC2)CC=N1>>C1=NC/1=C1\CC=N1.CS  274 ± 9  157 ± 3
CCC(O)C#CCSC>>C=C=C=C(O)CC.CS  276 ± 3  101 ± 3
CCC1(SC)CO1>>C/C=C1/CO1.CS  323 ± 2  135 ± 2
C=C(SC)C(C)(N)CF>>C#CC(C)(N)CF.CS  345 ± 3  159 ± 3